Isomers by computed energy, kcal/mol (electronic energies, gas phase; best shapes found; from a machine-learned potential, ±0.6 kcal/mol)

| isomer | energy |
|---|---|
| C=C=C(O)C(=O)CCl | 0.0 |
| C#C/C(O)=C(/O)CCl | 9.4 |
| C=C=C(O)/C(O)=C/Cl | 10.2 |
| C=C(O)C(O)=C=CCl | 11.6 |
| C#C[C@]1(O)[C@@H](Cl)[C@H]1O | 30.6 |
| C=C1O/C1=C(\O)CCl | 30.8 |

---

| isomer | energy |
|---|---|
| CC1CC=C(N)SC1 | 0.0 |
| C[C@H]1CS[C@]2(N)C[C@H]12 | 13.3 |
| C[C@@H](CS)[C@H]1CC1=N | 37.8 |

---

| isomer | energy |
|---|---|
| CC[C@H](NC)[C@H](C)O | 0.0 |
| CC[C@H](N)[C@H](C)OC | 3.8 |
| CCC([NH3+])[C-](C)OC | 74.9 |

---

| isomer | energy |
|---|---|
| CN1C(=S)[C@H](N)S[C@@H]1CN | 0.0 |
| CN1C(=S)C[NH2+]C1([S-])CN | 13.3 |
| CN1C(=S)CNSC1CN | 18.1 |
| CN(C(=S)CN)C(=S)CN | 22.0 |

---

| isomer | energy |
|---|---|
| CN/C(C)=N/CS | 0.0 |
| C=NC(C)(S)NC | 14.1 |
| C=NC(C)([S-])[NH2+]C | 25.5 |
| C=[NH+]C(C)([S-])NC | 32.7 |

---

| isomer | energy |
|---|---|
| C#C/C=C(\C=C)SN | 0.0 |
| NSC1=CCC=C=C1 | 12.4 |
| NSC1=CC#CCC1 | 23.0 |

---

| isomer | energy |
|---|---|
| N=CC#CCCNO | 0.0 |
| NC=C=C=CCNO | 8.8 |
| N=CC#CCC[NH2+][O-] | 21.0 |

---

| isomer | energy |
|---|---|
| CC1C=CN=C1O | 0.0 |
| Cn1cccc1O | 1.0 |
| CC1(O)C=CC=N1 | 9.0 |
| C=C/C=N\C(C)=O | 10.3 |
| CC(=O)/C=C\C=N | 12.6 |
| CC1=NC=CC1O | 13.1 |
| [C-]#[N+]C(C)(O)C=C | 29.3 |

---

| isomer | energy |
|---|---|
| CC1(C)SC(=S)CC1(O)CBr | 0.0 |
| C[C@H]1CSC(=S)C[C@]1(O)CBr | 2.0 |
| C[C@H]1CSC(=S)C[C@@]1(O)CBr | 6.0 |
| C=C1CC(S)(S)CC1(O)CBr | 16.2 |
| C=C(C)C(O)(CBr)CC(=S)S | 22.3 |